Loss of methane: 10 computed examples (gas phase, no zero-point energy; products apart; closed-shell steps only)

(barrier, reaction energy; kcal/mol)
- C[Si@H](O)[C@](C)(N)C#N → C.C[C@]1(C#N)[NH2+][Si@@H]1[O-]: 73 ± 1, +40 ± 1
- COC(=S)[C@H]1COC[C@@H]1C → C.C[C@H]1COC[C@]12SC2=O: 83 ± 1, +14 ± 1
- CC[C@@](C)(N)[C@@](F)(P)CC → C.CCC(=N)C(F)(P)CC: 83 ± 2, +12 ± 1
- CC(N)C(=C=N)[SiH2]O → C.N#C/C(=C\N)[SiH2]O: 83 ± 1, -10 ± 1
- CC(C)(O)SCO → C.CC(=O)SCO: 86 ± 1, +1 ± 1
- CC(=O)NC1COC(=O)C1 → C.O=C=NC1COC(=O)C1: 86 ± 1, +18 ± 1
- CC(C)(O)[SiH2]CO → C.CC(=O)[SiH2]CO: 86 ± 1, +12 ± 1
- CC(=O)NC1CCOC1=O → C.O=C=NC1CCOC1=O: 89 ± 1, +19 ± 1
- CPC1(C)CC1(C)C → C.C/P=C1\CC1(C)C: 93 ± 2, +25 ± 1
- CCOC(=O)N(C)C=O → C.CCOC(=O)N=C=O: 101 ± 1, +10 ± 1